Calculated reaction energies (gas phase, no zero-point energy; reactants and products apart; closed-shell steps only; ±0.6 kcal/mol)

{
  "reactant": "C[C@H]1C[C@@](C)(O)SC1(O)O",
  "reactions_kcal_mol": [
    {
      "product": "CC(=O)CC(C)C(O)(O)S",
      "reaction_energy": 5
    },
    {
      "product": "C[C@H]1C[C@@](C)(O)SC1=O.O",
      "reaction_energy": -1,
      "type": "loss of water"
    }
  ]
}
{
  "reactant": "C[C@]1(S)CON2[SiH2][C@H]21",
  "reactions_kcal_mol": [
    {
      "product": "CC1(S)C=N[SiH2]OC1",
      "reaction_energy": -95
    },
    {
      "product": "CC1(CO)C=N[SiH2]S1",
      "reaction_energy": -89
    },
    {
      "product": "CC(S)([CH-][N+]#[SiH])CO",
      "reaction_energy": -41
    },
    {
      "product": "CC12CON(C1)[SiH2]S2",
      "reaction_energy": -52
    }
  ]
}
{
  "reactant": "CO[C@H](Cl)[C@@](C)(S)Cl",
  "reactions_kcal_mol": [
    {
      "product": "COC(Cl)C(C)=S.Cl",
      "reaction_energy": 13,
      "type": "loss of hydrogen chloride"
    },
    {
      "product": "C=C(S)C(Cl)OC.Cl",
      "reaction_energy": 17,
      "type": "loss of hydrogen chloride"
    },
    {
      "product": "CC(S)(Cl)C=O.CCl",
      "reaction_energy": 7,
      "type": "loss of chloromethane"
    }
  ]
}
{
  "reactant": "N=CC(Cl)CS.[SiH3]P1CCC1",
  "reactions_kcal_mol": [
    {
      "product": "SCC(Cl)CN[SiH2]P1CCC1",
      "reaction_energy": -39,
      "type": "addition"
    }
  ]
}
{
  "reactant": "CC(=S)C1(C)CCCO1",
  "reactions_kcal_mol": [
    {
      "product": "C=C(S)C1(C)CCCO1",
      "reaction_energy": 3,
      "type": "[1,3] hydrogen shift"
    },
    {
      "product": "C=C(CCCO)C(C)=S",
      "reaction_energy": 11
    },
    {
      "product": "C=C1CCCO1.CC=S",
      "reaction_energy": 26
    },
    {
      "product": "C=CCC(C)(O)C(C)=S",
      "reaction_energy": 8
    }
  ]
}
{
  "reactant": "COC(C=C=O)PN",
  "reactions_kcal_mol": [
    {
      "product": "CO[C@H]1[C@@H](C=O)P1N",
      "reaction_energy": -2
    },
    {
      "product": "CO[C@H]1[C@H](C=O)P1N",
      "reaction_energy": -5
    },
    {
      "product": "COC1C=C(O)NP1",
      "reaction_energy": -10
    },
    {
      "product": "COC1CC(=O)NP1",
      "reaction_energy": -33
    },
    {
      "product": "CO/C=C\\C=O.N=P",
      "reaction_energy": 29
    },
    {
      "product": "CO.NPC=C=C=O",
      "reaction_energy": 28,
      "type": "loss of methanol"
    }
  ]
}
{
  "reactant": "N=C1CN2OC[C@H]1[C@@]2(O)F",
  "reactions_kcal_mol": [
    {
      "product": "N=C1CNOCC1C(=O)F",
      "reaction_energy": -7
    }
  ]
}
{
  "reactant": "CN/C(OS)=C(\\C)S",
  "reactions_kcal_mol": [
    {
      "product": "C.CNC(=C=S)OS",
      "reaction_energy": 33,
      "type": "loss of methane"
    }
  ]
}